Calculated reaction energies (gas phase, no zero-point energy; relative to separate molecules; products apart, ions in contact; ±0.6 kcal/mol)

Reactant: CC#C/C=C/C=C/S
Product: CC#C[C@H]1C=C[C@@H]1S
Reaction energy: 15 kcal/mol

Reactant: CC#C/C=C/C=C/S
Product: CC#C/C=C/CC=S
Reaction energy: 5 kcal/mol

Reactant: CC#C/C=C/C=C/S
Product: C/C=C1\C=CC=C1S
Reaction energy: -31 kcal/mol

Reactant: C=C(O)C(C)/C(CCl)=N/O
Product: C[C@H]1C(=O)C[C@@]1(CCl)NO
Reaction energy: 3 kcal/mol

Reactant: C=C(O)C(C)/C(CCl)=N/O
Product: C=C(O)C(C)/C(CCl)=[NH+]/[O-]
Reaction energy: 11 kcal/mol

Reactant: C=C(O)C(C)/C(CCl)=N/O
Product: C[C@H]1[C@](C)(O)[C@@]1(CCl)N=O
Reaction energy: 21 kcal/mol

Reactant: C=C(O)C(C)/C(CCl)=N/O
Product: C[C@H]1C(=O)CN(O)[C@@H]1CCl
Reaction energy: -11 kcal/mol

Reactant: C=C(O)C(C)/C(CCl)=N/O
Product: C/C(O)=C(C)\C(CCl)=N\O
Reaction energy: -1 kcal/mol

Reactant: C=C(O)C(C)/C(CCl)=N/O
Product: C=C=O.CC/C(CCl)=N/O
Reaction energy: 17 kcal/mol

Reactant: C#C/C=C/C=C/OC
Product: C#C[C@H]1C=C[C@@H]1OC
Reaction energy: 17 kcal/mol

Reactant: C1=CCC=C1.C=C/C=C/C(C)=O
Product: CC(=O)[C@H]1C=CC[C@H]2C=CC[C@H]21
Reaction energy: -33 kcal/mol

Reactant: Br.C=C(C)NC(C)=O
Product: CC(=O)NC(C)(C)Br
Reaction energy: -20 kcal/mol

Reactant: Br.C=C(C)NC(C)=O
Product: CC(=O)[NH+]=C(C)C.[Br-]
Reaction energy: -8 kcal/mol

Reactant: Br.C=C(C)NC(C)=O
Product: CC(=O)NC(C)CBr
Reaction energy: -20 kcal/mol

Reactant: Br.C=C(C)NC(C)=O
Product: C=C(C)/[NH+]=C(\C)O.[Br-]
Reaction energy: -8 kcal/mol

Reactant: Br.C=C(C)NC(C)=O
Product: Br.C.C=C(C)N=C=O
Reaction energy: 14 kcal/mol

Reactant: C=C(C)C(=C)C.C=CC(=C)C
Product: C=C(C)C1CCC(C)=C(C)C1
Reaction energy: -39 kcal/mol

Reactant: C=C(C)C(=C)C.C=CC(=C)C
Product: C=CC(=C)CC(C)(C)C(=C)C
Reaction energy: -16 kcal/mol

Reactant: C=C(C)C(=C)C.C=CC(=C)C
Product: C=CC(C)(C)CC(=C)C(=C)C
Reaction energy: -16 kcal/mol

Reactant: C/C(C=N)=C/F.C/N=C(\F)CS
Product: C=N[C@](F)(CS)[C@H](F)[C@H](C)C=N
Reaction energy: -16 kcal/mol

Reactant: C=C/C=C/CC(C)=O.C=CC(=C)C
Product: C=C[C@H]1CC(C)=CC[C@@H]1CC(C)=O
Reaction energy: -40 kcal/mol